Lowest calculated barriers found (electronic energies, gas phase; reactants and products apart; closed-shell steps only; ±0.03 eV)

NC1OCNS1.SC=C1CCC1
  SCC1(NC2OCNS2)CCC1   Ea = 2.20 eV   energy change -0.79 eV

* * *

CN[C@H]([SiH2]C)[C@@H](C)CN
  CN[Si@@H](C)C[C@@H](C)CN   Ea = 2.93 eV   energy change -1.30 eV
  C=C(C)C(NC)[SiH2]C.N   Ea = 3.19 eV   energy change 0.46 eV
  C=N.CCC(NC)[SiH2]C   Ea = 4.58 eV   energy change 0.98 eV